Loss of hydrogen fluoride, calculated barrier and reaction energy (gas phase, electronic energies; products apart; closed-shell steps only; from a machine-learned potential, ±3 kJ/mol)

barrier, reaction energy in kJ/mol
C=C(O)[C@@H](C)[C@H](F)Cl>>C=C(O)/C(C)=C\Cl.F  282  56
C[C@@H]1CCC[C@@](F)(Br)S1>>CC1CCC=C(Br)S1.F  243  51
C=N[C@@]1(F)C[C@]1(C)O>>C=N[C]CC(C)=O.F  183  81
C[C@@H](F)[C@]1(C)C=NCO1>>C=CC1(C)C=NCO1.F  260  71